Calculated relative energies of isomers, kJ/mol (gas phase, electronic energies; best shapes found; from a machine-learned potential, ±3 kJ/mol)

isomer,energy
C[C@H]1CCCOC[Si@H]1S,0
COC[Si@H]1SCC[C@@H]1C,7
C=C[C@H](C)[Si@H](S)COC,73